Computed reactant, transition state and product (gas phase, electronic energies; ±3 kJ/mol)

CC(C)C(Br)=C=CBr → Br.C#CC(Br)=C(C)C (loss of hydrogen bromide)

Start (Å)
C 0.01 0.55 1.86
C 0.09 -0.29 0.58
C -0.75 -1.56 0.69
C -0.29 0.52 -0.63
Br -2.08 1.18 -0.70
C 0.50 0.79 -1.64
C 1.30 1.02 -2.64
Br 1.40 -0.15 -4.12
H 0.63 1.44 1.79
H -1.02 0.85 2.04
H 0.34 -0.05 2.70
H 1.14 -0.57 0.42
H -0.40 -2.16 1.52
H -1.79 -1.31 0.86
H -0.68 -2.15 -0.22
H 1.95 1.88 -2.72

Saddle point (Å), 200 kJ/mol above the start
C 0.76 0.44 1.23
C -0.23 -0.24 0.29
C -0.98 -1.39 0.93
C -0.92 0.60 -0.64
Br -2.62 0.17 -1.28
C -0.19 1.51 -1.37
C 0.85 1.63 -2.01
Br 1.98 -0.83 -1.90
H 1.27 1.26 0.74
H 0.23 0.81 2.11
H 1.50 -0.28 1.55
H 0.51 -0.66 -0.58
H -0.26 -2.04 1.44
H -1.69 -1.02 1.67
H -1.52 -1.98 0.20
H 1.66 2.03 -2.58

Product (Å), 50 kJ/mol from the start
C 0.81 0.47 1.20
C -0.36 -0.10 0.45
C -1.02 -1.28 1.08
C -0.73 0.43 -0.73
Br -2.18 -0.26 -1.75
C -0.10 1.55 -1.35
C 0.42 2.48 -1.92
Br 1.89 -2.34 -1.44
H 1.22 1.35 0.72
H 0.50 0.73 2.21
H 1.59 -0.29 1.28
H 0.94 -1.28 -1.34
H -0.31 -2.12 1.11
H -1.28 -1.04 2.11
H -1.91 -1.60 0.55
H 0.87 3.30 -2.41

Changing bonds at start, saddle and product (Å; atoms numbered as listed): C2–H12 1.09, 1.22, 2.51; C7–Br8 1.90, 2.71, 5.06; Br8–H12 4.57, 1.98, 1.42